Substituent effects on [R]CN with 1,3-butadiene (addition), computed (electronic energies, gas phase; relative to separate molecules; closed-shell steps only; lowest routes found; ±3 kJ/mol)

R = difluoromethyl: C=CC=C.NCC(F)F → C=CCCNCC(F)F

| R | barrier relative to R = H (kJ/mol) | reaction energy (kJ/mol) |
|---|---|---|
| methyl | -8 | -64 |
| H | 0 | -60 |
| dimethylamino | 6 | -58 |
| methoxymethyl | 8 | -55 |
| methylthio | 11 | -56 |
| fluoro | 28 | -57 |
| difluoromethyl | 28 | -61 |
| acetoxy | 37 | -43 |
(R = H: 205 kJ/mol)